Computed reactions and their energies (gas phase, no zero-point energy; closed-shell steps only; from a machine-learned potential)

Start: OB(O)c1cc(Br)n[nH]1
- OB(O)c1cc(Br)[nH]n1: ΔE = 16 ± 3 kJ/mol
- OB(O)C1C=C(Br)N=N1: ΔE = 122 ± 3 kJ/mol

Start: Nc1cc(C=O)[nH]n1
- NC1=C/C(=C/O)N=N1: ΔE = 95 ± 2 kJ/mol
- Nc1cc(C=O)n[nH]1: ΔE = 10 ± 2 kJ/mol
- NC1=CC(C=O)N=N1: ΔE = 130 ± 2 kJ/mol
- N=c1cc(C=O)[nH][nH]1: ΔE = 102 ± 2 kJ/mol
- N=C1C/C(=C\[O-])[NH+]=N1: ΔE = 142 ± 2 kJ/mol

Start: CC#Cc1cc(Cl)n[nH]1
- CC#CC1C=C(Cl)N=N1: ΔE = 142 ± 3 kJ/mol
- C=C=C=C1CC(Cl)=NN1: ΔE = 147 ± 3 kJ/mol
- C=C=C=C1C=C(Cl)[N-][NH2+]1: ΔE = 267 ± 3 kJ/mol

Start: N#Cc1cc(N)n[nH]1
- N#Cc1cc(N)[nH]n1: ΔE = 6 ± 2 kJ/mol
- N#CC1C=C(N)N=N1: ΔE = 122 ± 2 kJ/mol
- N#Cc1cc(=N)[nH][nH]1: ΔE = 102 ± 2 kJ/mol
- N=C=C1C=C(N)N=N1: ΔE = 170 ± 2 kJ/mol
- N#CC1=[NH+][N-]C(=N)C1: ΔE = 147 ± 2 kJ/mol
- C=C(C#N)NN=C=N: ΔE = 208 ± 2 kJ/mol

Start: Clc1ccn[nH]1
- Clc1cc[nH]n1: ΔE = -6 ± 2 kJ/mol
- ClC1C=CN=N1: ΔE = 123 ± 2 kJ/mol
- Clc1c[c-][nH+][nH]1: ΔE = 208 ± 2 kJ/mol
- N=C=CC(=N)Cl: ΔE = 77 ± 2 kJ/mol

Start: Brc1cc[nH]n1
- Brc1ccn[nH]1: ΔE = 4 ± 2 kJ/mol
- BrC1=CCN=N1: ΔE = 114 ± 2 kJ/mol
- BrC1=N[NH2+][C-]=C1: ΔE = 290 ± 2 kJ/mol

Start: C=C(C)c1cc(B(O)O)n[nH]1
- C=C(C)c1c[c-][n+](B(O)O)[nH]1: ΔE = 116 ± 3 kJ/mol

Start: COc1ccc(-c2ccn[nH]2)cc1
- COc1ccc(C2C=CN=N2)cc1: ΔE = 134 ± 4 kJ/mol